Calculated reactions, lowest barriers found (gas phase, no zero-point energy; relative to separate molecules; ±3 kJ/mol)

Start: C=[O+][O-].Sc1ccccn1
→ SC1=CC=CC2OOCN12: activation energy -6 kJ/mol, ΔE = -122 kJ/mol
→ SC12C=CC=CN1COO2: activation energy 4 kJ/mol, ΔE = -122 kJ/mol
→ SC1=C[C@H]2OOC[C@H]2C=N1: activation energy 27 kJ/mol, ΔE = -131 kJ/mol
→ S[C@]12COO[C@H]1C=CC=N2: activation energy 41 kJ/mol, ΔE = -131 kJ/mol
→ S[C@]12N=CC=C[C@H]1COO2: activation energy 43 kJ/mol, ΔE = -138 kJ/mol
→ SC1=C[C@H]2COO[C@H]2C=N1: activation energy 47 kJ/mol, ΔE = -124 kJ/mol